Calculated reaction energies (gas phase, electronic energies; relative to separate molecules; products in contact; machine-learned potential)

Reactant: C#COPCF.ClOC1=CC1
Product: O=C1CC1/C=C(\Cl)OPCF
Reaction energy: -112.7 ± 0.8 kcal/mol

Reactant: C#COPCF.ClOC1=CC1
Product: O=C1CC1C=C=[O+]PCF.[Cl-]
Reaction energy: -21.5 ± 2.1 kcal/mol